Calculated reactions, lowest barriers found (electronic energies, gas phase; relative to separate molecules; closed-shell steps only)

Start: C=NCC#CC.CNC

| product | barrier (kcal/mol) | reaction energy (kcal/mol) | kind |
|---|---|---|---|
| CC#CCNCCNC | 86 ± 1 | -21 ± 1 | addition |

Start: C/N=C/CF.CNC

| product | barrier (kcal/mol) | reaction energy (kcal/mol) | kind |
|---|---|---|---|
| CNC(CF)N(C)C | 35 ± 1 | -16 ± 1 | addition |
| CNCC(CF)NC | 89 ± 1 | -20 ± 1 | addition |

Start: C=NCS.CNC

| product | barrier (kcal/mol) | reaction energy (kcal/mol) | kind |
|---|---|---|---|
| CN(C)CNCS | 27 ± 1 | -21 ± 1 |  |
| CNCN(C)CS | 66 ± 1 | -19 ± 1 |  |

Start: C=NCC1CCC1.CNC

| product | barrier (kcal/mol) | reaction energy (kcal/mol) | kind |
|---|---|---|---|
| CN(C)CNCC1CCC1 | 39 ± 1 | -17 ± 1 | addition |
| C=NCC(CCC)CNC | 80 ± 2 | -27 ± 1 |  |